Computed reactions, easiest found (electronic energies, gas phase; products apart)

From CC(C)=C1CP1C
- C=C(C)C(=C)PC: ΔE = -3.0 ± 0.5 kcal/mol, barrier 48.8 ± 2.1 kcal/mol
- C=PC(C)=C(C)C: ΔE = -2.6 ± 0.5 kcal/mol, barrier 59.5 ± 2.1 kcal/mol
- C=C(C)/C(C)=P\C: ΔE = -3.7 ± 0.5 kcal/mol, barrier 60.4 ± 0.5 kcal/mol
- C=C(C)/C(C)=P/C: ΔE = -6.0 ± 0.5 kcal/mol, barrier 62.9 ± 2.1 kcal/mol
- C.C=C(C)C1=PC1: ΔE = +21.8 ± 0.5 kcal/mol, barrier 75.4 ± 2.1 kcal/mol